Loss of water: 6 computed examples (gas phase, no zero-point energy; products apart; closed-shell steps only; machine-learned potential, ±2 kJ/mol)

reaction energy in kJ/mol
CC#CNC(N)(O)C(=N)Cl>>CC#CNC(=N)C(=N)Cl.O  29
CC(=N)C(C)(O)ON>>C=C(ON)C(C)=N.O  91
CC[C@@H]1[C@@H](C)N[C@]1(C)O>>CC[C@H]1C(C)=N[C@@H]1C.O  52
CCC(C)(O)CCOC>>C/C=C(/C)CCOC.O  68
CSOC(=O)CC(O)O>>CSOC(=O)CC=O.O  62
C[C@@H]1[C@H](Br)N1O>>CC1=NC1Br.O  -75